Calculated reactions, lowest barriers found (gas phase, no zero-point energy; relative to separate molecules; products apart, ions in contact)

{"reactant": "ClC1=CC=C=N1.N=NC(S)CO", "reactions_kcal_mol": [{"product": "ClC1=CCC#[N+]1.N=NC(S)C[O-]", "reaction_energy": 22, "barrier": 37, "error": 2, "type": "hydrogen transfer between molecules"}, {"product": "OCC(S)NNC1=NC(Cl)=C=C1", "reaction_energy": -34, "barrier": 46, "error": 2, "type": "addition"}]}

* * *

{"reactant": "C[C@H]1N=C(Cl)[C@]12C[C@@H]2F", "reactions_kcal_mol": [{"product": "C/C=N/C(Cl)=C1/CC1F", "reaction_energy": 6, "barrier": 37, "error": 1, "type": "ring opening"}, {"product": "C=C1[C@H](F)C(Cl)=N[C@@H]1C", "reaction_energy": -29, "barrier": 69, "error": 2}, {"product": "CC1=NC(Cl)=C1C(C)F", "reaction_energy": 17, "barrier": 71, "error": 1}, {"product": "C=C[C@]1(C(=N)Cl)C[C@@H]1F", "reaction_energy": -9, "barrier": 75, "error": 1}, {"product": "CC1N=C(Cl)C12C=C2.F", "reaction_energy": 31, "barrier": 77, "error": 1, "type": "loss of hydrogen fluoride"}]}

* * *

{"reactant": "C=C=CC(CN)OC", "reactions_kcal_mol": [{"product": "C=C/C=C/CN.C=O", "reaction_energy": -2, "barrier": 46, "error": 1, "type": "loss of formaldehyde"}, {"product": "C=C/C=C\\CN.C=O", "reaction_energy": -1, "barrier": 47, "error": 1, "type": "loss of formaldehyde"}, {"product": "C=C/C=C/OC.C=N", "reaction_energy": 7, "barrier": 51, "error": 1}, {"product": "C=C=C=CCN.CO", "reaction_energy": 26, "barrier": 70, "error": 1, "type": "loss of methanol"}, {"product": "C=C=CCC(N)OC", "reaction_energy": -3, "barrier": 108, "error": 1}, {"product": "COC1C=CCNC1", "reaction_energy": -24, "barrier": 113, "error": 1}]}

* * *

{"reactant": "CC/C=[BH-]/C#[O+]", "reactions_kcal_mol": [{"product": "CCCB=C=O", "reaction_energy": 40, "barrier": 53, "error": 2, "type": "[1,2] hydrogen shift"}]}

* * *

{"reactant": "C=C([BH2-]C1=C(C)CO1)C(N)=[NH2+]", "reactions_kcal_mol": [{"product": "C=C([BH2-]C1=[O+]CC1C)C(=N)N", "reaction_energy": 2, "barrier": 26, "error": 1, "type": "[1,6] hydrogen shift"}, {"product": "CC1=CO[C@]12[BH2-][C@@]2(C)C(N)=[NH2+]", "reaction_energy": -1, "barrier": 54, "error": 1}]}

* * *

{"reactant": "C/N=C1/CN2NC12", "reactions_kcal_mol": [{"product": "C/N=C1\\[CH-][NH+]=NC1", "reaction_energy": -24, "barrier": 32, "error": 2, "type": "ring opening"}, {"product": "C=NC=N.[C-]#[N+]C", "reaction_energy": -19, "barrier": 40, "error": 2}, {"product": "C/N=C1/CN1C=N", "reaction_energy": -23, "barrier": 40, "error": 2}]}